[1,3] hydrogen shift, calculated barrier and reaction energy (electronic energies, gas phase; closed-shell steps only; from a machine-learned potential)

barrier, reaction energy in kcal/mol
C[BH-](C)/[NH+]=C/C(F)(F)F>>CB(C)NCC(F)(F)F  23.6 ± 0.6  -47.6 ± 0.6
NC(=O)C1CP1>>N=C(O)C1CP1  46.0 ± 0.4  +12.9 ± 0.4
CCNC(=O)NC>>CC[NH2+]/C([O-])=N/C  47.5 ± 0.5  +30.4 ± 0.5
CS(=O)COCOCC(=O)O>>C[S+](O)[CH-]OCOCC(=O)O  49.8 ± 0.8  +27.4 ± 0.8
C=CC(C=O)C(=O)OC>>C=C/C(C=O)=C(\O)OC  62.6 ± 0.4  +13.4 ± 0.4
C#C/C=C/C(C=O)CF>>C#C/C=C/C(=C/O)CF  63.9 ± 0.6  -0.6 ± 0.6
CS(=O)(=O)COCOCN>>C=S(=O)(O)COCOCN  65.2 ± 0.7  +45.8 ± 0.7
CS(=O)(=O)COCOCC1CCC1>>C=S(=O)(O)COCOCC1CCC1  65.6 ± 0.9  +45.7 ± 0.9
C/C=N/N(C)C=N>>C=CNN(C)C=N  67.6 ± 0.5  +6.3 ± 0.5
CC(=O)/C=C/C(C=O)CCl>>C=C(O)/C=C/C(C=O)CCl  68.1 ± 0.7  +10.3 ± 0.7
O=CCOCOCBr>>O/C=C/OCOCBr  69.9 ± 0.6  +8.9 ± 0.6
CP(C)/C=C\C(Cl)C=O>>CP(C)/C=C\C(Cl)=C/O  70.5 ± 0.6  +3.9 ± 0.6
CC(=O)C(C=O)/C=C/F>>C=C(O)C(C=O)/C=C/F  72.4 ± 0.6  +11.3 ± 0.6
O=C(Br)CBr>>O/C(Br)=C/Br  74.7 ± 0.4  +19.8 ± 0.3
CC#C/C=C/C(C=O)COC>>CC#CC/C=C(/C=O)COC  84.9 ± 0.5  -1.4 ± 0.4